Loss of methanol, calculated barrier and reaction energy (electronic energies, gas phase; products apart, ions in contact; closed-shell steps only; from a machine-learned potential, ±0.6 kcal/mol)

(barrier, reaction energy; kcal/mol)
C/C=[N+](/C)COC | C=C[N+](=C)C.CO | 38.4 | 16.7
CC#CCC(CC)OC | CC#CC/C=C\C.CO | 72.1 | 19.3
CNC(C)(OC)N(C)C | C/N=C(/C)N(C)C.CO | 41.8 | 14.5
COC1(O)CCSC(=O)C1 | CO.O=C1CCSC(=O)C1 | 46.8 | 12.4
CO[C@@H](O)[C@]1(O)CNSN1 | CO.O=C1CNSNC1O | 57.4 | 14.6
CCPCCNOC | CCPCC=N.CO | 60.4 | -22.7